Loss of ethane: 6 computed examples (electronic energies, gas phase; products apart; closed-shell steps only; from a machine-learned potential)

(reaction energy, barrier; kJ/mol)
- CCC(=S)SN → CC.[NH+]#S#C[S-]: 268 ± 9, 366 ± 2
- CC[C@@H](N)[C@H](CC)OC → CC.CCC(C=N)OC: 76 ± 3, 427 ± 3
- CCSC(F)[SiH2]C → CC.C[SiH2]C(F)=S: 58 ± 2, 304 ± 9
- C/C=C(\[C@@H](C)Br)[C@@](C)(S)CC → C/C=C(/C(C)=S)C(C)Br.CC: 65 ± 3, 303 ± 3
- CCOC(CC)(CC)C(C)Br → C/C=C(/OCC)C(C)Br.CC: 69 ± 3, 496 ± 3
- C=C(CN)CC(C)(C)CC → C=C(C)CC(=C)CN.CC: 85 ± 3, 464 ± 3